Calculated barriers (gas phase, electronic energies)

reaction, barrier (eV)
C[C@H](F)[C@@](C)(S)SCO>>CC(=S)C(C)F.OCS,1.78 ± 0.03
C[C@H](F)[C@@](C)(S)SCO>>C=O.CC(F)C(C)(S)S,2.35 ± 0.03
C[C@H](F)[C@@](C)(S)SCO>>C=CC(C)(S)SCO.F,2.68 ± 0.03
C[C@H](F)[C@@](C)(S)SCO>>C/C(F)=C(/C)SCO.S,2.81 ± 0.09
C[C@H](F)[C@@](C)(S)SCO>>C=C(SCO)C(C)F.S,2.82 ± 0.09